Computed reactions, easiest found (gas phase, no zero-point energy; products apart, ions in contact; closed-shell steps only)

{"reactant": "CCC/N=C\\N=O", "reactions_kcal_mol": [{"product": "C=C.C=NCN=O", "barrier": 55.9, "reaction_energy": 30.3, "error": 2.1, "type": "loss of ethylene"}, {"product": "CCC1NC=NO1", "barrier": 58.4, "reaction_energy": -31.1, "error": 2.1}]}

---

{"reactant": "NC1=C(Cl)CCCN1", "reactions_kcal_mol": [{"product": "[NH-]C1=C(Cl)CCC[NH2+]1", "barrier": 54.8, "reaction_energy": 41.0, "error": 0.6, "type": "[1,3] hydrogen shift"}, {"product": "[NH3+]C1=C(Cl)CCC[N-]1", "barrier": 56.4, "reaction_energy": 44.4, "error": 0.6, "type": "[1,3] hydrogen shift"}, {"product": "NC1=NCCC=C1Cl.[H][H]", "barrier": 71.2, "reaction_energy": 27.8, "error": 0.6, "type": "loss of hydrogen"}, {"product": "NC1=NCCCC1Cl", "barrier": 74.1, "reaction_energy": -6.6, "error": 0.6, "type": "[1,3] hydrogen shift"}, {"product": "NC1=[NH+]CCC=C1.[Cl-]", "barrier": 75.2, "reaction_energy": -1.7, "error": 0.6, "type": "loss of chloride"}, {"product": "C=CCC(Cl)C(=N)N", "barrier": 79.8, "reaction_energy": 8.8, "error": 0.7}, {"product": "NC1=[NH+]C[C@@H]2C[C@H]12.[Cl-]", "barrier": 81.1, "reaction_energy": 7.2, "error": 0.6, "type": "loss of chloride"}, {"product": "C=N/C(N)=C(/Cl)CC", "barrier": 105.3, "reaction_energy": 18.8, "error": 0.6}]}

---

{"reactant": "C=C(C(C)=O)C(C)(N)N(C)C", "reactions_kcal_mol": [{"product": "C=C(C(C)=N)C(C)=O.CNC", "barrier": 56.5, "reaction_energy": 13.6, "error": 0.8, "type": "loss of dimethylamine"}, {"product": "C.C=C(C(=N)N(C)C)C(C)=O", "barrier": 78.8, "reaction_energy": 5.9, "error": 0.8, "type": "loss of methane"}]}

---

{"reactant": "CC1N=COCO1", "reactions_kcal_mol": [{"product": "C/C=N/C=O.C=O", "barrier": 33.9, "reaction_energy": 23.5, "error": 0.5, "type": "retro-[4+2] cycloaddition"}, {"product": "C#N.C=O.CC=O", "barrier": 62.9, "reaction_energy": 35.9, "error": 0.5}, {"product": "[C-]#[N+]C(C)OCO", "barrier": 72.5, "reaction_energy": 21.1, "error": 0.5}, {"product": "C=COCOC=N", "barrier": 77.9, "reaction_energy": 19.8, "error": 0.5}, {"product": "C=NC(C)OC=O", "barrier": 78.5, "reaction_energy": -0.9, "error": 0.5}]}

---

{"reactant": "C#CC(=S)C1C=COC1=C", "reactions_kcal_mol": [{"product": "S=C=C=CCc1ccco1", "barrier": 27.4, "reaction_energy": -17.9, "error": 0.8, "type": "[3,3] sigmatropic shift"}, {"product": "C=C1C=CC(C=C=C=S)O1", "barrier": 39.1, "reaction_energy": -4.9, "error": 0.9, "type": "[3,3] sigmatropic shift"}, {"product": "C#C/C([S-])=C1/CC=[O+]C1=C", "barrier": 52.5, "reaction_energy": 33.6, "error": 2.1, "type": "[1,2] hydrogen shift"}, {"product": "C#C[C@@]12SC[C@@]13OC=C[C@H]32", "barrier": 62.1, "reaction_energy": 11.0, "error": 2.3}, {"product": "C=C=C([S-])C1=CC=[O+]C1=C", "barrier": 62.7, "reaction_energy": 9.8, "error": 2.1, "type": "[1,4] hydrogen shift"}, {"product": "C#CC(=S)/C(C=C)=C/C=O", "barrier": 83.7, "reaction_energy": 0.8, "error": 0.7}, {"product": "C=C=C1SC=C2OC=CC12", "barrier": 84.2, "reaction_energy": -8.8, "error": 0.8}]}

---

{"reactant": "C[C@@H]1CCN[C@H]1N=N", "reactions_kcal_mol": [{"product": "CC1[CH-][NH2+]CC1.N#N", "barrier": 47.0, "reaction_energy": 11.2, "error": 0.8, "type": "loss of nitrogen"}, {"product": "C=CCCN/C=N/N", "barrier": 49.5, "reaction_energy": 9.4, "error": 0.6}, {"product": "CC1CCN/C1=N/N", "barrier": 64.4, "reaction_energy": -11.5, "error": 0.6, "type": "[1,3] hydrogen shift"}, {"product": "C[C-]1CC[NH2+]C1N=N", "barrier": 78.2, "reaction_energy": 70.2, "error": 0.6, "type": "hydrogen shift"}, {"product": "C[C@@H]1[CH-]C[NH2+][C@H]1N=N", "barrier": 79.0, "reaction_energy": 67.0, "error": 0.6, "type": "hydrogen shift"}]}

---

{"reactant": "C=C(C(C)C)C(C)(C)[SiH3]", "reactions_kcal_mol": [{"product": "CC(C)C1(C)[SiH2]C1(C)C", "barrier": 52.4, "reaction_energy": 10.0, "error": 0.7}]}

---

{"reactant": "CC(N)C/C(O)=C/F", "reactions_kcal_mol": [{"product": "C=C(O)CF.C=CN", "barrier": 61.4, "reaction_energy": 22.8, "error": 0.6}, {"product": "CC(N)C=C=CF.O", "barrier": 88.8, "reaction_energy": 32.0, "error": 0.6, "type": "loss of water"}]}

---

{"reactant": "C[C@@H]1[C@H]2NC[C@]1(C)CS2", "reactions_kcal_mol": [{"product": "C[C@@H]1C=NC[C@]1(C)CS", "barrier": 44.3, "reaction_energy": 10.1, "error": 0.6}, {"product": "CC1=CNCC1(C)CS", "barrier": 72.5, "reaction_energy": 12.6, "error": 0.6}, {"product": "CCC1(C)CN=CSC1", "barrier": 104.2, "reaction_energy": 5.3, "error": 0.7}, {"product": "C=N[C@H]1SC[C@H](C)[C@@H]1C", "barrier": 110.7, "reaction_energy": 11.2, "error": 0.6}]}

---

{"reactant": "CC(N)C(=O)SC=O", "reactions_kcal_mol": [{"product": "C[C@@H]1N[C@H](O)SC1=O", "barrier": 33.0, "reaction_energy": -6.4, "error": 0.6}, {"product": "CC(N)=C=O.OC=S", "barrier": 42.8, "reaction_energy": 37.1, "error": 0.6}, {"product": "CC(N)C=O.O=C=S", "barrier": 47.7, "reaction_energy": -4.4, "error": 0.6}, {"product": "C[C@@H]1N[C@@H](O)SC1=O", "barrier": 50.3, "reaction_energy": -5.6, "error": 0.6}, {"product": "C/C(N)=C(\\O)SC=O", "barrier": 72.3, "reaction_energy": 8.9, "error": 0.6, "type": "[1,3] hydrogen shift"}]}

---

{"reactant": "C=CC(=C)N(C)C(C)O", "reactions_kcal_mol": [{"product": "C=C/C(C)=N\\C.CC=O", "barrier": 35.7, "reaction_energy": 9.1, "error": 0.6, "type": "loss of acetaldehyde"}, {"product": "C=CC(=C)NC.CC=O", "barrier": 44.4, "reaction_energy": 10.6, "error": 0.6, "type": "loss of acetaldehyde"}, {"product": "C=C(O)N(C)C(=C)CC", "barrier": 65.2, "reaction_energy": -1.9, "error": 0.7}, {"product": "C=C1[C@@H](C)C[C@H](O)N1C", "barrier": 71.5, "reaction_energy": -21.3, "error": 2.1}, {"product": "C.C=CC(=C)N(C)C=O", "barrier": 78.0, "reaction_energy": -3.0, "error": 0.7, "type": "loss of methane"}, {"product": "C=C[C@@H]1CO[C@@H](C)N1C", "barrier": 80.3, "reaction_energy": -1.4, "error": 0.6}]}

---

{"reactant": "C=NC1(O)CCCO1", "reactions_kcal_mol": [{"product": "C=NC(=O)CCCO", "barrier": 37.9, "reaction_energy": -0.6, "error": 0.6}, {"product": "C=N.O=C1CCCO1", "barrier": 42.9, "reaction_energy": 1.1, "error": 0.6}, {"product": "C=NCCCC(=O)O", "barrier": 73.6, "reaction_energy": -14.3, "error": 0.6}, {"product": "C=N/C(O)=C/CCO", "barrier": 74.8, "reaction_energy": 14.9, "error": 0.6}, {"product": "C=NC(=O)OCCC", "barrier": 78.8, "reaction_energy": -6.7, "error": 0.6}, {"product": "C=CCC(O)(O)N=C", "barrier": 83.4, "reaction_energy": 7.7, "error": 0.6}]}